Easiest reactions found, calculated (electronic energies, gas phase; reactants and products apart; ±3 kJ/mol)

**C=[N+]=[N-].CC#CC1=CCC1**

| product | barrier (kJ/mol) | reaction energy (kJ/mol) | kind |
|---|---|---|---|
| CC#C[C@]12CC[C@H]1N=NC2 | 69 | -163 | [3+2] cycloaddition |
| CC1=C(C2=CCC2)N=NC1 | 70 | -226 | [3+2] cycloaddition |
| C=NN1[C@H]2CC[C@]21C#CC | 99 | -18 | [2+1] cycloaddition |
| C=NN1C(C)=C1C1=CCC1 | 122 | 43 | [2+1] cycloaddition |

**C=[N+]=[N-].CC1=CCC1**

| product | barrier (kJ/mol) | reaction energy (kJ/mol) | kind |
|---|---|---|---|
| C[C@]12CC[C@H]1N=NC2 | 73 | -171 | [3+2] cycloaddition |
| C[C@]12CC[C@H]1C2.N#N | 118 | -275 |  |
| C=NN1[C@H]2CC[C@]21C | 136 | -33 | [2+1] cycloaddition |
| C=C1CCC1[N+](=C)[NH-] | 167 | 11 | addition |

**C1=CCC1.C=[N+]=[N-]**

| product | barrier (kJ/mol) | reaction energy (kJ/mol) | kind |
|---|---|---|---|
| C1C[C@H]2N=NC[C@@H]12 | 62 | -181 | [3+2] cycloaddition |